Computed reactions, easiest found (electronic energies, gas phase; reactants and products apart; closed-shell steps only)

{
 "reactant": "CN=[N+]=[N-].COC(C)=O",
 "reactions_kj_mol": [
  {
   "product": "COC1(C)ON=NN1C",
   "barrier": 131,
   "reaction_energy": 59,
   "error": 3,
   "type": "[3+2] cycloaddition"
  }
 ]
}
{
 "reactant": "CC(=O)OCO.COO",
 "reactions_kj_mol": [
  {
   "product": "COOC(C)=O.OCO",
   "barrier": 166,
   "reaction_energy": 9,
   "error": 2
  },
  {
   "product": "COCOC(C)=O.OO",
   "barrier": 326,
   "reaction_energy": 25,
   "error": 2
  },
  {
   "product": "CC(=O)COO.OCO",
   "barrier": 346,
   "reaction_energy": 49,
   "error": 2
  }
 ]
}
{
 "reactant": "COC(C)=O.COO",
 "reactions_kj_mol": [
  {
   "product": "COOC(C)(O)OC",
   "barrier": 150,
   "reaction_energy": -6,
   "error": 1,
   "type": "addition"
  },
  {
   "product": "C.COOC(=O)OC",
   "barrier": 342,
   "reaction_energy": -13,
   "error": 1
  },
  {
   "product": "COC(C)(O)COO",
   "barrier": 345,
   "reaction_energy": 8,
   "error": 1,
   "type": "addition"
  }
 ]
}
{
 "reactant": "C=COC.CCC(=O)OC",
 "reactions_kj_mol": [
  {
   "product": "CCC(=O)O.COC1CC1",
   "barrier": 237,
   "reaction_energy": 3,
   "error": 2
  },
  {
   "product": "CCC(CC=O)(OC)OC",
   "barrier": 349,
   "reaction_energy": -13,
   "error": 2
  },
  {
   "product": "CCC(=O)OCC(C)OC",
   "barrier": 382,
   "reaction_energy": -97,
   "error": 2,
   "type": "addition"
  }
 ]
}